[R]C1=CC1 with formonitrile oxide (addition): computed barriers for 5 substituents R (gas phase, no zero-point energy; relative to separate molecules; lowest routes found; machine-learned potential, ±0.6 kcal/mol)

R = chloro: C#[N+][O-].ClC1=CC1 → C=[N+]([O-])C1C=C1Cl

| R | barrier (kcal/mol) | reaction energy (kcal/mol) |
|---|---|---|
| difluoromethyl | 42.7 | -25.0 |
| chloro | 40.5 | -22.4 |
| mercapto | 38.4 | -24.7 |
| trifluoromethoxy | 39.4 | -22.0 |
| isopropenyl | 40.5 | -24.4 |